Easiest reactions found, calculated (gas phase, electronic energies; relative to the pair in contact; products in contact)

COCCl.[F-]
* COCF.[Cl-], activation energy 34 ± 2 kJ/mol, reaction energy -110 ± 2 kJ/mol
* CC=O.F.[Cl-], activation energy 229 ± 8 kJ/mol, reaction energy -221 ± 2 kJ/mol
* C=O.CF.[Cl-], activation energy 239 ± 2 kJ/mol, reaction energy -70 ± 2 kJ/mol

---

ClCOc1ccccc1.[OH3+]
* ClC[OH+]c1ccccc1.O, activation energy 14 ± 3 kJ/mol, reaction energy -20 ± 3 kJ/mol

---

CCl.[O-]O
* COO.[Cl-], activation energy 9 ± 1 kJ/mol, reaction energy -161 ± 1 kJ/mol

---

ClCc1ccccc1.[O-]O
* Cl[CH-]c1ccccc1.OO, activation energy 27 ± 3 kJ/mol, reaction energy 9 ± 3 kJ/mol
* CCl.[O-]Oc1ccccc1, activation energy 170 ± 3 kJ/mol, reaction energy -23 ± 3 kJ/mol